[1,3] hydrogen shift, calculated reaction energy and barrier (electronic energies, gas phase; closed-shell steps only; from a machine-learned potential, ±0.7 kcal/mol)

reaction energy, barrier in kcal/mol
CN[C@@]1(S)CS[C@@H]1C → C[NH2+][C@@]1([S-])CS[C@@H]1C: 13.4, 29.9
CN(C)[C@@H]1C(=O)N[C@H]1CC#N → CN(C)[C@@H]1C(O)=N[C@H]1CC#N: 14.3, 62.6
N#Cc1ccc([C@@H]2NC(=O)[C@H]2Br)cc1 → N#Cc1ccc([C@@H]2N=C(O)[C@H]2Br)cc1: 13.9, 63.9
O=C1CC(c2ccncc2)N1 → OC1=CC(c2ccncc2)N1: 31.5, 88.9
C=C(C)[C@@H]1NC(=O)[C@H]1CC#N → C=C(C)[C@@H]1N=C(O)[C@H]1CC#N: 16.2, 65.6
N[C@@]1(Cl)CC=N[C@@]1(S)Cl → N[C@@]1(Cl)CC=[NH+][C@@]1([S-])Cl: 20.5, 36.1
O=C1N[C@@H](C2CC2)[C@@H]1OC(F)(F)F → OC1=C(OC(F)(F)F)C(C2CC2)N1: 30.7, 91.4
NC[C@@H]1NC(=O)[C@H]1C(F)F → NCC1NC(O)=C1C(F)F: 29.6, 87.7
N#CCC1CNC1=O → N#CCC1=C(O)NC1: 29.2, 89.2
C[C@@H]1C(=O)N[C@@H]1C → CC1=C(O)NC1C: 30.0, 87.6